Hydrogen transfer between molecules, calculated (electronic energies, gas phase; relative to separate molecules; products in contact; ±2 kcal/mol)

barrier, reaction energy in kcal/mol
- C=C=NC(C)=N.CN1NC=C1P → C=C[N-]C(C)=N.CN1[NH+]=CC1=P: 32, 18
- C1=CN2NN12.CCC#CP → C1=[N+]2NN2C1.CCC#C[PH-]: 32, 26
- CC(C)(C)C=O.CC(Cl)=C=S → C/C(Cl)=C/[S-].CC(C)(C)C#[O+]: 33, 25
- CC[SiH](C)S.O=CC(O)=C=S → CC[SiH](C)[S-].O=CC(=[OH+])C=S: 33, 21